Lowest calculated barriers found (gas phase, electronic energies; products apart)

# C=CCO/C=C\OC
- C=CCC(C=O)OC: barrier 28 ± 1 kcal/mol, ΔE = -20 ± 1 kcal/mol
- C=C=C.COCC=O: barrier 60 ± 1 kcal/mol, ΔE = 17 ± 1 kcal/mol
- C=CCOC=C.C=O: barrier 98 ± 2 kcal/mol, ΔE = 6 ± 1 kcal/mol

# C=CC(OC)O/C=C\S(C)=O
- CO/C=C/CC(C=O)S(C)=O: barrier 27 ± 1 kcal/mol, ΔE = -18 ± 1 kcal/mol
- C/C=C\OC.CS(=O)C=C=O: barrier 41 ± 1 kcal/mol, ΔE = 6 ± 1 kcal/mol
- C/C=C\O/C=C\S(C)=O.C=O: barrier 51 ± 1 kcal/mol, ΔE = 12 ± 1 kcal/mol
- C=C=CO/C=C\S(C)=O.CO: barrier 82 ± 1 kcal/mol, ΔE = 37 ± 1 kcal/mol

# C=CC(Br)O/C=C\N
- NC(C=O)C/C=C/Br: barrier 30 ± 1 kcal/mol, ΔE = -12 ± 1 kcal/mol
- Br.C=C=CO/C=C\N: barrier 48 ± 1 kcal/mol, ΔE = 35 ± 1 kcal/mol